[R]C=C with hydroxide (hydrogen transfer between molecules): calculated barriers for 7 substituents R (gas phase, electronic energies; relative to the pair in contact; lowest routes found)

R = vinyl: C=CC=C.[OH-] → C=[C-]C=C.O

barrier, kcal/mol
C#CC=C.[OH-] → O.[CH-]=C=C=C: 1.2 ± 0.2
C=CS(C)=O.[OH-] → C=C=S(C)[O-].O: 3.5 ± 0.4
C=C.[OH-] → O.[CH-]=C: 8.5 ± 0.2
C=CC=C.[OH-] → C=[C-]C=C.O: 8.9 ± 0.2
C=Cc1ccc(F)cc1.[OH-] → C=[C-]c1ccc(F)cc1.O: 9.5 ± 0.7
C=C[Si](C)(C)C.[OH-] → C=[C-][Si](C)(C)C.O: 9.5 ± 0.5
C=Cc1ccccc1.[OH-] → C=[C-]c1ccccc1.O: 9.9 ± 0.4